Computed reactions, easiest found (gas phase, no zero-point energy)

Start: CC1CCC1=C=S

| product | barrier (kcal/mol) | reaction energy (kcal/mol) |
|---|---|---|
| C=CCCC#CS | 41 ± 1 | 10 ± 1 |
| C/C=C1/CCC1=S | 51 ± 2 | -9 ± 1 |